Lowest calculated barriers found (electronic energies, gas phase; products apart; closed-shell steps only; from a machine-learned potential, ±0.4 kcal/mol)

# N#C/C(ON)=C(/O)C(Cl)C=O
* N#C[C@@H](ON)C(=O)[C@H](Cl)C=O, barrier 42.3 kcal/mol; ΔE -0.5 kcal/mol
* N#CC(=C=O)ON.O=CCCl, barrier 101.2 kcal/mol; ΔE 29.6 kcal/mol

---

# NO[C@@H]1N[C@H]1F
* N=CC(F)ON, barrier 41.6 kcal/mol; ΔE -18.9 kcal/mol
* NO/C=[NH+]/[CH-]F, barrier 41.9 kcal/mol; ΔE 32.9 kcal/mol  (ring opening)
* F.NOC1C=N1, barrier 60.0 kcal/mol; ΔE 19.1 kcal/mol  (loss of hydrogen fluoride)
* FC1C=N1.NO, barrier 65.7 kcal/mol; ΔE 23.6 kcal/mol